C#Cc1ccc(F)cc1 with 9 partners: lowest computed barriers found (gas phase, no zero-point energy; relative to separate molecules; machine-learned potential, ±4 kJ/mol)

| partner | products | barrier (kJ/mol) | reaction energy (kJ/mol) |
|---|---|---|---|
| methylborane | C=C(BC)c1ccc(F)cc1 | 3 | -206 |
| ozone | Fc1ccc(C2=COOO2)cc1 | 35 | -261 |
| formonitrile oxide | Fc1ccc(-c2ccno2)cc1 | 57 | -340 |
| cyclopentadiene | Fc1ccc(C2=C[C@H]3C=C[C@@H]2C3)cc1 | 89 | -141 |
| dimethylborane | CB/C=C(\C)c1ccc(F)cc1 | 89 | -168 |
| hydrazine | N[NH2+]/C=[C-]\c1ccc(F)cc1 | 136 | 127 |
| hydrogen chloride | C=C(Cl)c1ccc(F)cc1 | 154 | -124 |
| pyrrole | C#C[C@@]12C=C[C@@](F)(C=C1)[C@H]1C=CN[C@H]12 | 188 | 103 |
| water | C=C(O)c1ccc(F)cc1 | 224 | -123 |